Calculated reactions and barriers (electronic energies, gas phase; reactants and products apart; closed-shell steps only)

reactant: CC/[CH:1]=C\[O:2][Cl:3]
product: CC[CH:1](C=[O:2])[Cl:3]
bonds: broken O2–Cl3; formed C1–Cl3
barrier: 93 ± 9 kJ/mol
reaction energy: -218 ± 2 kJ/mol

reactant: C/C([NH2:1])=[CH:2]\Cl
product: CC(=[NH:1])[CH2:2]Cl
bonds: broken N1–H3; formed C2–H3
barrier: 250 ± 1 kJ/mol
reaction energy: -16 ± 1 kJ/mol

reactant: C/C([NH2:1])=[CH:2]\Cl
product: C/C([NH3+:1])=[C-:2]\Cl
bonds: broken C2–H3; formed N1–H3
barrier: 279 ± 2 kJ/mol
reaction energy: 257 ± 2 kJ/mol

reactant: C/C([NH2:1])=[CH:2]\Cl
product: C[C-]1[NH2+:1][CH:2]1Cl
bonds: formed N1–C2
barrier: 313 ± 2 kJ/mol
reaction energy: 275 ± 2 kJ/mol

reactant: Cl/C=C(\[CH3:1])[NH2:2]
product: Cl[CH-]C(=[CH2:1])[NH3+:2]
bonds: broken C1–H3; formed N2–H3
barrier: 322 ± 2 kJ/mol
reaction energy: 258 ± 2 kJ/mol

reactant: C/[C:1]([NH2:2])=[CH:3]\[Cl:4]
product: C/[C:1](=[CH:3]\[NH2:2])[Cl:4]
bonds: broken C1–N2, C3–Cl4; formed C1–Cl4, N2–C3
barrier: 327 ± 2 kJ/mol
reaction energy: 3 ± 1 kJ/mol

reactant: CC/C(=C(\F)C=[CH2:1])[SH:2]
product: CCC(/C(F)=C\[CH3:1])=[S:2]
bonds: broken S2–H3; formed C1–H3
barrier: 111 ± 2 kJ/mol
reaction energy: -3 ± 2 kJ/mol

reactant: C=[CH:1]/[C:2](=C(\S)CC)[F:3]
product: C=[C:1]=[C:2]=C(S)CC.[FH:3]
bonds: broken C1–H4, C2–F3; formed F3–H4
barrier: 348 ± 2 kJ/mol
reaction energy: 141 ± 2 kJ/mol

reactant: ClC(C=[NH2+:1])[SiH2-:2].FCN[CH:4]=[CH2:3]
product: FCN[C@H:4]([SiH2:2][C@@H](Cl)C=[NH:1])[CH3:3]
bonds: broken N1–H5; formed Si2–C4, H5–C3
barrier: 95 ± 3 kJ/mol
reaction energy: -234 ± 3 kJ/mol